Calculated reactions, lowest barriers found (gas phase, no zero-point energy; reactants and products apart; closed-shell steps only; from a machine-learned potential)

# N#C/C=N/C1(N)OCP1

| product | barrier (kJ/mol) | reaction energy (kJ/mol) |
|---|---|---|
| N#CC/N=C(/N)PC=O | 162 ± 3 | -72 ± 3 |
| C=O.N#C/C=N/C(N)=P | 176 ± 3 | +50 ± 3 |
| N#C/C=N/C(N)=P\CO | 241 ± 3 | -11 ± 3 |


# C/N=C(\O)Cl.S=C1SC12CO2

| product | barrier (kJ/mol) | reaction energy (kJ/mol) |
|---|---|---|
| C=N[C@](O)(Cl)[C@]1(S)S[C@]12CO2 | 151 ± 3 | -74 ± 3 |


# CCCC(=C=C=C=N)C(=S)Br

| product | barrier (kJ/mol) | reaction energy (kJ/mol) |
|---|---|---|
| CCCc1c#cc(=N)sc1Br | 88 ± 3 | +14 ± 3 |
| CCCC(=C=S)C#CC(=N)Br | 140 ± 3 | -23 ± 3 |
| CCCC1=C(Br)SNC2=C=C21 | 237 ± 3 | +175 ± 3 |
| CCCC(=C=C1C=N1)C(=S)Br | 243 ± 9 | +107 ± 3 |
| N=C=C=C1CCC/C1=C(/S)Br | 292 ± 3 | -75 ± 3 |


# ON[Si@]1(Br)CC[C@@H]1O

| product | barrier (kJ/mol) | reaction energy (kJ/mol) |
|---|---|---|
| O[C@H]1CCN[Si@]1(O)Br | 170 ± 9 | -364 ± 2 |
| CCC(O)/[Si](Br)=N/O | 312 ± 2 | +127 ± 2 |
| CC[Si](Br)(C=O)NO | 328 ± 2 | -25 ± 2 |


# CC1(C)CN1CO

| product | barrier (kJ/mol) | reaction energy (kJ/mol) |
|---|---|---|
| C=O.CC1(C)CN1 | 176 ± 2 | +71 ± 2 |
| [CH2-][N+](CO)=C(C)C | 205 ± 2 | +104 ± 2 |
| CC(C)/C=N\CO | 250 ± 2 | -49 ± 2 |
| C=NC(C)(C)CO | 258 ± 2 | -50 ± 2 |
| C=C(C)CNCO | 276 ± 2 | -36 ± 2 |


# COC#CC=N.N=C1OC1O

| product | barrier (kJ/mol) | reaction energy (kJ/mol) |
|---|---|---|
| COC(=C=CN)/N=C1\OC1O | 123 ± 3 | -111 ± 3 |
| COC(=C=CN)C1(O)OC1=N | 200 ± 3 | -138 ± 3 |


# C=C(C)C(=C)C(=C)CF

| product | barrier (kJ/mol) | reaction energy (kJ/mol) |
|---|---|---|
| C=C(C)C1=C(CF)CC1 | 164 ± 3 | +11 ± 3 |


# C=C(N)C1(O)CS1

| product | barrier (kJ/mol) | reaction energy (kJ/mol) |
|---|---|---|
| C=C(N)C(=O)CS | 105 ± 2 | -46 ± 2 |
| NC1=C(O)CSC1 | 152 ± 2 | -66 ± 2 |
| C=[S+][C-](O)C(=C)N | 205 ± 9 | +147 ± 2 |
| C/C(N)=C(/O)C=S | 240 ± 9 | -71 ± 2 |